Isomers, calculated energies in kJ/mol (gas phase, no zero-point energy; best shapes found; from a machine-learned potential, ±3 kJ/mol)

C/C=C/CC(C)SC(=O)F < C=C[C@@H](C)O[C@@H](C)C(F)=S ≈ C=C[C@@H](C)O[C@@]1(F)S[C@@H]1C < C=CC(C)O/C(F)=C(/C)S < C=C[C@@H](C)O[C@@](F)(S)C=C
0, 132, 132, 136, 148

O=C1CC2SC2=N1 < O=C1CC2N=C2S1 < O=C1CC2C(=S)N12
0, 21, 31

CCC/N=C/C=N/C=O < C[C@@H]1CN[C][C@H]1/N=C\O < CCCNC=C=NC=O < CCCNC#C/N=C\O < CCCN=C=C=NCO
0, 62, 83, 113, 179

COC=C=C(Cl)C=N < C/N=C(\Cl)C#COC < COC#CC1(Cl)CN1
0, 38, 113

NSC(=O)C#CF < NOC(F)=C=C=S < NOC(=S)C#CF
0, 89, 162

CC1=CC(Cl)=C(CO)C1 < CC1=CC(CO)=CC1Cl < C=C(C)C(Cl)C#CCO < C=C(C)C1(Cl)C=C1CO < CC1(C)C(=C=CO)C1Cl < C[C@@H]1COCC#C[C@H]1Cl
0, 11, 164, 209, 211, 212

CCC(=O)N=C(C)C < CCC1=NC(C)CO1 < CC/C=N\C(=O)CC < CC/C=N/C(C)C=O < CCC(=O)N1CC1C < C=CCOC(=N)CC < CC=C=NC(C)CO
0, 7, 25, 74, 77, 83, 141

C=C/N=C\C(O)=C/N=C < C=C/N=C\C(=O)CN=C < C=C=N/C=C(O)/C=N\C < C=C/N=C\C1(O)C=NC1
0, 1, 21, 60

CC1=C(S)C[C@@H](Cl)[C@@H]1C < CC(=C=S)[C@@H](C)[C@@H](C)Cl < CC(=C=S)C(C)CCCl < C[C@@H](Cl)[C@@H]1C[C@]1(C)C=S < C[C@@H]1[C@](C)(C=S)[C@]1(C)Cl
0, 85, 90, 97, 109

CC1CC#CCC/C=N\1 < C=CC1=CC(C)N1C=C < CC1CC#CCC/C=N/1 < C=C=C(CC=C)/N=C/C < C=C=NC(C)CC#CC < C=C=C1CC(C)N1C=C
0, 13, 17, 22, 30, 49